Computed barriers for different R in [R]CN=NC ([1,3] hydrogen shift) (gas phase, no zero-point energy; closed-shell steps only; lowest routes found; machine-learned potential)

R = acetamido: C/N=N/CNC(C)=O → CN/N=C/NC(C)=O

barrier, reaction energy (kcal/mol)
2-furyl: 60.5 ± 0.6, -3.6 ± 0.6
phenoxy: 63.9 ± 0.8, -1.2 ± 0.8
carboxymethyl: 65.6 ± 0.6, +0.7 ± 0.6
acetamido: 61.2 ± 0.6, -4.3 ± 0.6
phenyl: 61.3 ± 0.7, -4.3 ± 0.7
2-hydroxyethyl: 65.7 ± 0.5, 0.0 ± 0.5
methyl: 65.8 ± 0.4, -0.2 ± 0.3
bromo: 62.8 ± 0.3, +0.7 ± 0.3
trifluoromethoxy: 61.8 ± 0.7, +0.4 ± 0.6
mercapto: 61.9 ± 0.3, -0.3 ± 0.3
methoxymethyl: 66.0 ± 0.5, +0.3 ± 0.5
acetoxy: 64.5 ± 0.6, +1.4 ± 0.6
2-thienyl: 60.6 ± 0.6, -5.0 ± 0.6
chloro: 62.2 ± 0.4, -0.5 ± 0.3
2-oxopropyl: 65.0 ± 0.6, -0.2 ± 0.6
carboxy: 58.1 ± 0.5, -3.5 ± 0.5
cyano: 58.5 ± 0.4, -2.8 ± 0.4
benzyl: 65.9 ± 0.8, -0.2 ± 0.8
hydroxy: 65.1 ± 0.4, -3.0 ± 0.3